Computed reactions and their energies (gas phase, no zero-point energy; reactants and products apart; closed-shell steps only; from a machine-learned potential, ±3 kJ/mol)

Reactions of CBNCCC.FC#CC1BC1

| product | reaction energy (kJ/mol) | kind |
|---|---|---|
| CBNCCCBC(C)C#CF | -177 |  |
| C#CC1BC1.CCCNB(C)F | -286 |  |

Reactions of C=C=C/C(C)=C(/C)CN

| product | reaction energy (kJ/mol) | kind |
|---|---|---|
| C=C1[CH-]C(C)=C(C)C[NH2+]1 | 60 | ring closure (ring of 6) |
| CC1=CC1(C)/C(C)=C/N | 60 |  |
| C=C/C=C(/C)C(=C)CN | -51 | [1,5] hydrogen shift |
| C=C=C[C@@H](C)[C@@]1(C)CN1 | 48 |  |
| C#C/C=C(\C)C(C)CN | 2 | [1,5] hydrogen shift |

Reactions of C=N/C(=C/SN)ON

| product | reaction energy (kJ/mol) | kind |
|---|---|---|
| NC/N=C(\C=S)ON | -59 | [1,5] shift of a group |
| CN=C=CSN.N=O | 127 |  |

Reactions of CC/N=C1\NS1.ClC1=C2CC12Br

| product | reaction energy (kJ/mol) | kind |
|---|---|---|
| CCN=C=S.N=C1CC(Br)=C1Cl | -398 |  |
| C=C=C(Cl)C(=S)Br.CCN=C=N | -298 |  |

Reactions of NP1N[C@@]1(O)[C@@H]([SiH3])S

| product | reaction energy (kJ/mol) | kind |
|---|---|---|
| NP(N[SiH3])/C(O)=C\S | -85 |  |
| NP(=[NH2+])=C([O-])C([SiH3])S | -79 |  |
| NP1N[C@@H]([SiH3])[C@@]1(O)S | 0 |  |

Reactions of CC1=NC2CCSN1O2

| product | reaction energy (kJ/mol) | kind |
|---|---|---|
| CC1=NOC(CC=S)N1 | 13 |  |
| CC1=NC(CC=S)[OH+][N-]1 | 161 |  |
| C=CSN1OC=NC1C | 81 |  |
| C=C1NC2CCSN1O2 | 61 | [1,3] hydrogen shift |